Computed reactions and their energies (gas phase, no zero-point energy; relative to separate molecules; ±2 kJ/mol)

**Cl.N=C=NCc1cccs1**
1. N=C(Cl)NCc1cccs1; ΔE = -83 kJ/mol
2. N=C=NCC1=C[CH-]C[S+]1Cl; ΔE = +95 kJ/mol
3. N=C=NCC1=CC(Cl)CS1; ΔE = +4 kJ/mol
4. N=C=NC[C@H]1SC=C[C@@H]1Cl; ΔE = +6 kJ/mol

**Cl.N=C=NCS**
1. N/C(Cl)=N/CS; ΔE = -79 kJ/mol
2. N=C(Cl)NCS; ΔE = -81 kJ/mol

**Cl.N=C=NCC1CC1**
1. N=C(Cl)NCC1CC1; ΔE = -82 kJ/mol

**C=CCN=C=N.Cl**
1. C=CC/N=C(/N)Cl; ΔE = -78 kJ/mol
2. C=CCNC(=N)Cl; ΔE = -83 kJ/mol
3. CC(Cl)CN=C=N; ΔE = -95 kJ/mol
4. N=C=NCCCCl; ΔE = -86 kJ/mol